Calculated reactions (electronic energies, gas phase; reactants and products apart; closed-shell steps only; from a machine-learned potential, ±0.6 kcal/mol)

C[C:1](/C=C(\F)[OH:3])(CO)[F:2] → C/[C:1](=C/C(F)=[O:3])CO.[FH:2] (loss of hydrogen fluoride): broken C1–F2, O3–H4; formed F2–H4; barrier 44.2 kcal/mol, reaction energy -11.7 kcal/mol

CC(F)(/C=[C:1](/[OH:2])[F:3])CO → CC(F)(C=[C:1]=[O:2])CO.[FH:3] (loss of hydrogen fluoride): broken C1–F3, O2–H4; formed F3–H4; barrier 48.0 kcal/mol, reaction energy +4.3 kcal/mol

CC(F)(CO)/[CH:1]=C(\F)[OH:2] → CC(F)(CO)[CH2:1]C(F)=[O:2] ([1,3] hydrogen shift): broken O2–H3; formed C1–H3; barrier 53.0 kcal/mol, reaction energy -24.9 kcal/mol

C[C:1](/C=C(/O)F)([F:2])[CH2:3]O → C[C:1](/C=C(/O)F)=[CH:3]\O.[FH:2] (loss of hydrogen fluoride): broken C1–F2, C3–H4; formed F2–H4; barrier 56.7 kcal/mol, reaction energy +9.8 kcal/mol

C[C:1](F)(/C=[C:2](/O)F)[CH2:3][OH:4] → C/[C:1](F)=C/[CH:2](O)F.[CH2:3]=[O:4] (loss of formaldehyde): broken C1–C3, O4–H5; formed C2–H5; barrier 57.3 kcal/mol, reaction energy +17.6 kcal/mol

CC(F)(C[OH:3])/[CH:1]=[C:2](/O)F → C[C@@]1(F)C[O:3][C@@:2](O)(F)[CH2:1]1 (rearrangement): broken O3–H4; formed C1–H4, C2–O3; barrier 59.7 kcal/mol, reaction energy -26.5 kcal/mol

CC(C#[C:2]C=N)=C(C)[CH3:1] → CC(=C=[CH:2]C=N)C(C)=[CH2:1] ([1,5] hydrogen shift): broken C1–H3; formed C2–H3; barrier 49.7 kcal/mol, reaction energy -1.5 kcal/mol

CC(C#C[CH:2]=N)=[C:1](C)C → CC(=C=C=[C:2]=N)[CH:1](C)C ([1,5] hydrogen shift): broken C2–H3; formed C1–H3; barrier 72.6 kcal/mol, reaction energy +15.1 kcal/mol

CC(C)=C(C)[C:1]#[C:2]C=[NH:3] → CC(C)=C(C)/[CH:1]=[C:2]1C=[N:3]\1 (rearrangement): broken N3–H4; formed C1–H4, C2–N3; barrier 92.0 kcal/mol, reaction energy +23.0 kcal/mol

CC(C)=C(C)C#[C:1][CH:2]=[NH:3] → CC(C)=C(C)C#[CH:1].[CH:2]#[N:3] (loss of hydrogen cyanide): broken C1–C2, N3–H4; formed C1–H4; barrier 99.7 kcal/mol, reaction energy +11.9 kcal/mol

CCC(=N)[CH:2]([O:1]CC)[NH:3]C → CCC(=N)/[CH:2]=[N:3]\C.CC[OH:1] (loss of ethanol): broken O1–C2, N3–H4; formed O1–H4; barrier 56.5 kcal/mol, reaction energy +18.3 kcal/mol

CCC(=N)C(NC)[O:3][CH2:2][CH3:1] → CCC(=N)C(NC)[OH:3].[CH2:1]=[CH2:2] (loss of ethylene): broken C1–H4, C2–O3; formed O3–H4; barrier 69.8 kcal/mol, reaction energy +14.2 kcal/mol

CCOC(NC)C(=[NH:1])[CH2:2]C → CCOC(NC)/C([NH2:1])=[CH:2]\C ([1,3] hydrogen shift): broken C2–H3; formed N1–H3; barrier 72.3 kcal/mol, reaction energy +5.3 kcal/mol

CCOC(NC)[C:1](=[NH:2])[CH2:3]C → CCOC(NC)[C:1]#[N:2].C[CH3:3] (loss of ethane): broken C1–C3, N2–H4; formed C3–H4; barrier 99.9 kcal/mol, reaction energy +9.0 kcal/mol

CO[C:1](CF)=[S:2].O=NC=C=N[OH:3] → CO[C:1](CF)([SH:2])[O:3]N=C=CN=O (addition): broken O3–H4; formed C1–O3, S2–H4; barrier 42.0 kcal/mol, reaction energy -2.0 kcal/mol